Isomers, calculated energies in kJ/mol (electronic energies, gas phase; best shapes found; machine-learned potential, ±2 kJ/mol)

isomer,energy
COCCP(C)Cl,0
CCP(Cl)COC,20
COCP(C)CCl,89